Isomers by computed energy, kcal/mol (electronic energies, gas phase; best shapes found; machine-learned potential)

CC1=CC([C@@H](N)C=N)=C[C@H]1Cl < CC#C[C@H](/C=C/Cl)[C@@H](N)C=N < CC(=C=C/C=C/Cl)N/C=C\N < C=C=C1[C@@H]([C@@H](N)C=N)[C@@H]1CCl < CC1=C=C(/C=C/Cl)[C@@H](N)[C@H]1N
0.0, 33.9 ± 0.8, 34.1 ± 0.8, 48.3 ± 0.8, 57.7 ± 2.1

CO[C@H]1BOC[C@@H]1N < BOCC(=N)C(C)O < BOC/C(N)=C/OC
0.0, 0.6 ± 0.6, 15.7 ± 0.6

C[C@H]1C=CO[C@H](C)C1 < C/C=C/C(C)CC=O < C/C=C\C(C)CC=O < C=CCC(C)CC=O < C[C@@H]1C[C@@]2(C)OC[C@@H]12
0.0, 7.9 ± 0.3, 8.5 ± 0.3, 9.5 ± 0.3, 28.4 ± 0.3

C[C@H]1C[C@]1(F)CC(N)=O < C=CC(C)(F)CC(=N)O < C[C@H]1C[C@]1(F)CC(=N)O < C[C@H]1C[C@]1(F)/C=C(/N)O
0.0, 3.9 ± 0.6, 11.9 ± 0.6, 22.9 ± 0.6

CC/C=C(\C=N)SCC < C=C(C)C(C=N)SCC < CCSC(C=N)C1CC1
0.0, 2.5 ± 0.6, 10.6 ± 0.6

CC(Cl)(/C=C1\CCO1)PN < CC1(Cl)PN/C1=C/CCO < CC(Cl)(C#CCCO)PN < CC(=C=C(Cl)CCO)PN
0.0, 0.2 ± 0.7, 4.8 ± 0.7, 5.1 ± 0.7